Calculated reaction energies (gas phase, no zero-point energy; reactants and products apart; closed-shell steps only; from a machine-learned potential)

N/[N:1]=C(/CF)[C@@H:2]1C[C@@H:3]1[SH:4] → N[NH:1]/C(CF)=[CH:2]\C[CH:3]=[S:4] (rearrangement): broken C2–C3, S4–H5; formed N1–H5; ΔE = 5.1 ± 0.6 kcal/mol

FC/C(=N/[NH2:1])[C@@H:2]1C[C@@H:3]1S → FC/C(N=[NH:1])=[CH:2]\C[CH2:3]S (rearrangement): broken N1–H4, C2–C3; formed C3–H4; ΔE = 0.1 ± 0.6 kcal/mol

N/N=C(/CF)[C@@H]1[CH2:1][C@@H:2]1[SH:3] → N/N=C(/CF)C([CH3:1])[CH:2]=[S:3] (rearrangement): broken C1–C2, S3–H4; formed C1–H4; ΔE = -5.6 ± 0.6 kcal/mol

FC/[C:2](=N/[NH2:1])[C@@H:3]1C[C@@H:4]1[SH:5] → FC[CH:2](N=[NH:1])[CH2:3]C[CH:4]=[S:5] (rearrangement): broken N1–H6, C3–C4, S5–H7; formed C2–H7, C3–H6; ΔE = 1.6 ± 0.6 kcal/mol

S[C@H]1C[C@H]1/C(=N\[NH2:1])[CH2:2][F:3] → S[C@H]1C[C@H]1C(N=[NH:1])=[CH2:2].[FH:3] (loss of hydrogen fluoride): broken N1–H4, C2–F3; formed F3–H4; ΔE = 16.1 ± 0.6 kcal/mol

FC/[C:2](=N/[NH2:1])[C@@H:3]1C[C@@H]1S → FC[C:2]N=[NH:1].SC1C[CH2:3]1 (fragmentation): broken N1–H4, C2–C3; formed C3–H4; ΔE = 57.1 ± 0.6 kcal/mol

---

C[C@@H]1[C@@H]2C[O:4][C@@H:3](S2)[O:2][CH2:1]1 → C[C@@H]1[C@@H](S[CH:3]=[O:2])C[O:4][CH2:1]1 (rearrangement): broken C1–O2, C3–O4; formed C1–O4; ΔE = -0.4 ± 0.6 kcal/mol

C[C@H:1]1CO[C@H]2OC[C@@H:2]1[S:3]2 → C[C:1]1=[CH:2]COC([SH:3])OC1 (rearrangement): broken C1–H4, C2–S3; formed S3–H4; ΔE = 16.3 ± 0.6 kcal/mol

C[C@@H:1]1[C@@H]2CO[C@@H](S2)[O:3][CH2:2]1 → C[C:1]([C@@H]1CO[C@H]([OH:3])S1)=[CH2:2] (rearrangement): broken C1–H4, C2–O3; formed O3–H4; ΔE = 6.1 ± 0.6 kcal/mol

---

C1NOC[CH:2]=C1N=[O:1] → C1NOC[CH:2]2C1=N[O:1]2 (ring closure (ring of 4)): formed O1–C2; ΔE = 6.8 ± 0.6 kcal/mol

O=NC1=C[CH2:1]O[NH:2]C1 → [O-]/N=C1/C=[CH:1]O[NH2+:2]C1 (hydrogen shift): broken C1–H3; formed N2–H3; ΔE = 31.7 ± 0.6 kcal/mol

O=NC1=CC[O:1][NH:2][CH2:3]1 → O=N/C(=C/C[OH:1])[CH:3]=[NH:2] (rearrangement): broken O1–N2, C3–H4; formed O1–H4; ΔE = -25.8 ± 0.6 kcal/mol

---

CSC(=O)C1=N[CH2:1][CH2:2]1 → CSC(=O)C(N=[CH2:1])=[CH2:2] (ring opening): broken C1–C2; ΔE = -3.6 ± 0.6 kcal/mol

CSC(=O)[C:1]1=[N:2][CH2:3][CH2:4]1 → CSC(=O)[C:1]#[N:2].[CH2:3]=[CH2:4] (retro-[2+2] cycloaddition): broken C1–C4, N2–C3; ΔE = 8.3 ± 0.6 kcal/mol

CSC(C1=N[CH2:2]C1)=[O:1] → CS/C(=C1/C[CH:2]=N1)[OH:1] ([1,5] hydrogen shift): broken C2–H3; formed O1–H3; ΔE = 21.1 ± 0.6 kcal/mol

---

NC/[CH:1]=C/[NH:2][CH2:3]C=[CH2:4] → NC[CH:1](C=[NH:2])[CH2:4]C=[CH2:3] ([3,3] sigmatropic shift): broken N2–C3; formed C1–C4; ΔE = -8.5 ± 0.6 kcal/mol

NC/C=[CH:1]/[NH:2][CH2:3]C=[CH2:4] → C(=[CH2:3])[CH3:4].NCC=[C:1]=[NH:2] (loss of propene): broken C1–H5, N2–C3; formed C4–H5; ΔE = 20.0 ± 0.6 kcal/mol

C=CC[NH:2]/C=[CH:1]/CN → C=CC/[N:2]=C/[CH2:1]CN ([1,3] hydrogen shift): broken N2–H3; formed C1–H3; ΔE = -4.0 ± 0.6 kcal/mol

C=[CH:4][CH2:3][NH:2]/C=[CH:1]/CN → C=[C:4]=[CH2:3].NC[CH2:1]C=[NH:2] (fragmentation): broken N2–C3, C4–H5; formed C1–H5; ΔE = 24.9 ± 0.6 kcal/mol

NC/[CH:1]=C/[NH:2][CH2:3][CH:4]=[CH2:5] → NC[CH:1](C=[NH:2])[CH:4]1[CH2:3][CH2:5]1 (rearrangement): broken N2–C3; formed C1–C4, C3–C5; ΔE = -3.2 ± 0.6 kcal/mol

C=CCN/[CH:2]=[CH:1]/C[NH2:3] → C=CCN[CH:2]1[CH2:1]C[NH:3]1 (rearrangement): broken N3–H4; formed C1–H4, C2–N3; ΔE = 7.8 ± 0.6 kcal/mol

---

C1CC([NH2:3])=[CH:4]O1.CCB[C:2](O)=[CH2:1] → CCB[C@H:2](O)[CH2:1][C@@H:4]1OCCC1=[NH:3] (addition): broken N3–H5; formed C1–C4, C2–H5; ΔE = -20.8 ± 0.8 kcal/mol

C=C(O)[BH:1]CC.N[C:2]1=[CH:3][O:4]CC1 → C=C(O)[B:1](CC)[CH2:3][C:2]1(N)CC[O:4]1 (two become one): broken B1–H5, C3–O4; formed B1–C3, H5–C3, C2–O4; ΔE = -26.0 ± 0.8 kcal/mol

---

C[C@@H]1CC[C@@]2(C)C(=[O:1])[CH2:2][C@@H]12 → C[C@@H]1CC[C@@]2(C)C([OH:1])=[CH:2][C@@H]12 (rearrangement): broken C2–H3; formed O1–H3; ΔE = 14.2 ± 0.4 kcal/mol

---

CB(C)OC(C)[S:3][CH2:2][NH:1]C → CB(C)OC(C)[SH:3].C[N:1]=[CH2:2] (fragmentation): broken N1–H4, C2–S3; formed S3–H4; ΔE = 19.3 ± 0.7 kcal/mol

CNCS[CH:1]([CH3:2])[O:3]B(C)C → CB(C)[OH:3].CNCS[CH:1]=[CH2:2] (fragmentation): broken C1–O3, C2–H4; formed O3–H4; ΔE = 16.6 ± 0.7 kcal/mol